Calculated reaction energies (gas phase, no zero-point energy; products apart; closed-shell steps only; machine-learned potential, ±0.6 kcal/mol)

product, reaction energy (kcal/mol)

CCC(C)C(=O)CCF
C=CC(=O)C(C)CC.F	12.4
CC/C(C)=C(/O)CCF	10.6
C=CCC.O=CCCF	31.6
CCC(C)=C=O.CCF	28.1